Calculated relative energies of isomers, kcal/mol (electronic energies, gas phase; best shapes found; machine-learned potential, ±0.6 kcal/mol)

isomer,energy
F[C@]12CC=C(Br)[C@@]1(F)S2,0.0
C=C/C(Br)=C(/F)C(F)=S,8.6
C=CC1(Br)SC(F)=C1F,23.4